Retro-[4+2] cycloaddition, calculated barrier and reaction energy (gas phase, no zero-point energy; products apart; closed-shell steps only; machine-learned potential, ±0.6 kcal/mol)

(barrier, reaction energy; kcal/mol)
NSC1(N)CCC=C=N1 | C=C(N)SN.C=CC#N | 12.0 | -16.3
CC1=C2PCOC1=CCC2F | C=O.CC1=C=CCC(F)C1=P | 31.1 | 7.9
O=C1N=C=CCC1O | C#CN=C=O.C=CO | 39.9 | 11.9
CC1=NCC=NN1C | C=C/N=N/C.CC#N | 55.7 | 27.5
CN1CSC(Br)C(O)=N1 | C/N=N/C(O)=C\Br.C=S | 58.4 | 45.8
CC1CCC(=C=O)C(O)=N1 | C/C=N/C(O)=C=C=O.C=C | 73.1 | 60.6